Loss of hydrogen fluoride, calculated barrier and reaction energy (electronic energies, gas phase; products apart; closed-shell steps only; machine-learned potential, ±0.03 eV)

barrier, reaction energy in eV
C#CCC(=O)OC(C=C)CF>>C#CCC(=O)OC(=C)C=C.F  2.95  0.42
CC(C)(CN)C(C)(F)CO>>C/C(=C\O)C(C)(C)CN.F  2.56  0.58
N[C@H]1O[C@@H]2CC[C@@]1(F)CP2>>F.N=C1O[C@@H]2CC[C@H]1CP2  3.45  0.13
C=C/C=C/C(F)F>>C=C=C/C=C\F.F  4.12  1.47
CCN(F)C#CBr>>C/C=N/C#CBr.F  1.84  -1.79
B/C(=C\CCC)C(F)F>>BC(=C/F)/C=C/CC.F  2.98  0.57
C=C(/C=C/CF)CF>>C=C=CC(=C)CF.F  3.26  0.96
CN(Br)C(O)(F)C(=O)O>>CN(Br)C(=O)C(=O)O.F  1.41  0.13